Calculated reaction energies (electronic energies, gas phase; closed-shell steps only; from a machine-learned potential, ±0.6 kcal/mol)

# C=CC(C)(C)C(=C)[SiH2]C

| product | reaction energy (kcal/mol) |
|---|---|
| C=C1[SiH](C)CCC1(C)C | -25.1 |
| C[SiH2]C1=CC(C)C1(C)C | 0.8 |
| C[SiH2]C1=CCCC1(C)C | -22.4 |
| C=C1[SiH2]CCCC1(C)C | -17.5 |